Calculated reactions, lowest barriers found (gas phase, electronic energies; relative to separate molecules; products apart, ions in contact; closed-shell steps only)

Start: C=CC(=C)OC.CS(=O)(=O)CC(=O)F
→ C=CC(CO/C(F)=C\S(C)(=O)=O)OC: Ea = 259 ± 4 kJ/mol, reaction energy +65 ± 4 kJ/mol  (addition)

---

Start: C=CN(C)C.COCC(=O)F
→ CO/C=C(\F)OC(C)N(C)C: Ea = 127 ± 3 kJ/mol, reaction energy +40 ± 3 kJ/mol  (addition)
→ CO/C=C(\F)OCCN(C)C: Ea = 227 ± 3 kJ/mol, reaction energy +71 ± 3 kJ/mol  (addition)
→ C=C([O-])F.COCC=[N+](C)C: Ea = 290 ± 9 kJ/mol, reaction energy +230 ± 9 kJ/mol  (substitution at oxygen)
→ CO.[CH2-]/[N+](C)=C\CCC(=O)F: Ea = 315 ± 4 kJ/mol, reaction energy +66 ± 3 kJ/mol